[R]CC(N)(O)C=C (loss of water): calculated barriers for 5 substituents R (gas phase, no zero-point energy; products apart; closed-shell steps only; lowest routes found; ±0.6 kcal/mol)

R = isopropyl: C=CC(N)(O)CC(C)C → C=CC(=N)CC(C)C.O

| R | barrier (kcal/mol) | reaction energy (kcal/mol) |
|---|---|---|
| isopropyl | 50.8 | +7.8 |
| H | 51.2 | +8.9 |
| chloromethyl | 53.2 | +9.9 |
| formyl | 56.6 | +10.2 |
| trimethylsilyl | 53.0 | +6.4 |